Calculated reaction path (electronic energies, gas phase; ±3 kJ/mol)

FC(F)(F)N1C=CCC1 → FC(F)(F)N1[C]CCC1 ([1,2] hydrogen shift)

Start (Å)
C 0.35 1.00 -0.21
N 0.59 -0.42 0.13
C -0.67 -0.97 0.48
C -1.57 -0.01 0.74
C -0.92 1.34 0.59
C 1.36 -1.15 -0.79
F 0.81 -1.24 -2.02
F 2.55 -0.57 -0.95
F 1.55 -2.39 -0.36
H 1.21 1.60 0.05
H 0.15 1.08 -1.28
H -0.78 -2.03 0.55
H -2.56 -0.19 1.10
H -0.67 1.75 1.56
H -1.54 2.07 0.06

Saddle point (Å), 268 kJ/mol above the start
C 0.31 0.95 -0.26
N 0.45 -0.52 -0.16
C -0.73 -1.15 0.22
C -1.51 -0.14 0.79
C -0.87 1.23 0.67
C 1.35 -1.17 -1.00
F 0.97 -1.19 -2.29
F 2.53 -0.53 -0.98
F 1.55 -2.43 -0.63
H 1.23 1.44 0.05
H 0.09 1.24 -1.29
H -0.94 -1.13 1.48
H -2.51 -0.31 1.14
H -0.54 1.59 1.65
H -1.56 1.97 0.27

Product (Å), 145 kJ/mol from the start
C 0.26 0.91 -0.31
N 0.34 -0.58 -0.33
C -0.47 -1.29 0.42
C -1.30 -0.27 1.14
C -0.83 1.15 0.74
C 1.32 -1.17 -1.20
F 1.12 -0.74 -2.45
F 2.54 -0.76 -0.84
F 1.28 -2.47 -1.19
H 1.23 1.32 -0.05
H -0.01 1.26 -1.30
H -1.22 -0.46 2.21
H -2.35 -0.46 0.89
H -0.42 1.69 1.59
H -1.64 1.75 0.33

Changing bonds at start, saddle and product (Å; atoms numbered as listed): C3-H12 1.08, 1.29, 2.12; C4-H12 2.18, 1.34, 1.09


C/C=C(/C)C(=O)C(C)CBr → C=C/C(C)=C(\O)C(C)CBr ([1,5] hydrogen shift)

Start (Å)
C -1.37 -2.31 1.37
C -0.43 -1.21 1.74
C 0.31 -0.46 0.92
C 1.23 0.61 1.45
C 0.28 -0.69 -0.56
O 0.51 -1.78 -1.04
C -0.04 0.47 -1.50
C 1.22 1.26 -1.84
C -1.12 1.39 -0.98
Br -2.83 0.47 -0.82
H -1.03 -3.25 1.82
H -2.36 -2.10 1.77
H -1.44 -2.46 0.30
H -0.35 -0.99 2.80
H 0.92 1.61 1.15
H 2.25 0.46 1.10
H 1.23 0.58 2.54
H -0.40 -0.01 -2.42
H 2.01 0.59 -2.19
H 1.01 1.98 -2.64
H 1.60 1.81 -0.98
H -0.91 1.78 0.01
H -1.30 2.22 -1.67

Saddle point (Å), 145 kJ/mol above the start
C -0.77 -2.67 1.44
C -0.33 -1.38 1.81
C 0.20 -0.43 0.95
C 0.79 0.83 1.53
C -0.11 -0.60 -0.42
O -0.58 -1.72 -0.85
C -0.08 0.50 -1.46
C 1.33 1.07 -1.68
C -1.06 1.63 -1.21
Br -2.88 0.98 -0.96
H -0.06 -3.32 0.93
H -1.42 -3.19 2.13
H -1.05 -2.29 0.15
H -0.58 -1.03 2.81
H 0.44 1.74 1.06
H 1.88 0.83 1.47
H 0.53 0.89 2.59
H -0.38 0.00 -2.38
H 2.04 0.26 -1.86
H 1.33 1.72 -2.55
H 1.68 1.64 -0.82
H -0.84 2.21 -0.32
H -1.10 2.29 -2.07

Product (Å), 45 kJ/mol from the start
C 0.11 -2.77 1.74
C -0.25 -1.48 1.89
C -0.03 -0.39 0.93
C 0.42 0.90 1.57
C -0.31 -0.52 -0.38
O -0.78 -1.69 -0.92
C -0.22 0.52 -1.47
C 1.22 0.91 -1.80
C -1.06 1.77 -1.21
Br -2.93 1.34 -0.90
H 0.65 -3.12 0.88
H -0.11 -3.49 2.52
H -0.93 -2.32 -0.20
H -0.73 -1.19 2.82
H 0.74 1.65 0.86
H 1.25 0.71 2.25
H -0.39 1.34 2.17
H -0.64 0.04 -2.35
H 1.79 0.03 -2.06
H 1.24 1.60 -2.65
H 1.72 1.40 -0.96
H -0.74 2.33 -0.34
H -1.05 2.41 -2.09

Bond lengths, start to saddle to product (Å; atoms in order): C1-H13 1.09, 1.36, 2.25; O6-H13 2.46, 1.25, 0.96


C/C=C/OC(C)CN → C=CCN.CCC=O

Start (Å)
C -3.38 0.14 1.23
C -1.94 -0.25 1.25
C -1.12 -0.06 0.22
O 0.17 -0.50 0.22
C 1.06 0.27 -0.59
C 1.40 1.58 0.07
C 2.29 -0.61 -0.81
N 2.03 -1.88 -1.47
H -4.03 -0.72 1.38
H -3.61 0.86 2.02
H -3.65 0.60 0.27
H -1.54 -0.72 2.14
H -1.45 0.43 -0.70
H 0.57 0.45 -1.56
H 2.07 2.17 -0.56
H 1.89 1.40 1.03
H 0.50 2.17 0.26
H 2.73 -0.81 0.17
H 3.02 -0.05 -1.39
H 1.72 -1.72 -2.42
H 1.28 -2.36 -0.99

Saddle point (Å), 199 kJ/mol above the start
C -2.66 0.87 1.42
C -1.48 0.09 0.93
C -1.45 -0.47 -0.35
O -0.44 -1.09 -0.79
C 1.20 0.27 -0.85
C 0.82 1.32 -0.00
C 2.18 -0.77 -0.41
N 2.24 -1.99 -1.21
H -3.28 0.27 2.10
H -2.35 1.76 1.97
H -3.29 1.20 0.59
H -0.84 -0.39 1.67
H -2.23 -0.15 -1.06
H 1.00 0.35 -1.91
H 0.53 2.26 -0.46
H 1.38 1.42 0.93
H -0.34 0.93 0.46
H 1.96 -1.04 0.62
H 3.18 -0.31 -0.41
H 2.59 -1.78 -2.14
H 1.30 -2.35 -1.31

Product (Å), 34 kJ/mol from the start
C -3.08 0.11 1.37
C -1.67 0.14 0.78
C -1.66 -0.48 -0.59
O -0.98 -1.42 -0.91
C 1.95 0.73 -0.94
C 1.42 1.74 -0.25
C 2.69 -0.42 -0.32
N 2.17 -1.74 -0.67
H -3.41 -0.92 1.54
H -3.11 0.64 2.32
H -3.80 0.58 0.70
H -0.95 -0.38 1.41
H -2.36 -0.02 -1.32
H 1.85 0.72 -2.02
H 0.91 2.56 -0.73
H 1.50 1.77 0.83
H -1.34 1.18 0.66
H 2.67 -0.31 0.76
H 3.74 -0.38 -0.62
H 2.34 -1.93 -1.65
H 1.17 -1.77 -0.55

Bond lengths, start to saddle to product (Å; atoms in order): O4-C5 1.43, 2.13, 3.64; C6-H17 1.09, 1.31, 2.96; C2-H17 3.57, 1.49, 1.09